Computed reactions, easiest found (gas phase, electronic energies; products apart)

{
  "reactant": "O=C(F)P1C=C1F",
  "reactions_ev": [
    {
      "product": "FC1=P(F)=C1.[C-]#[O+]",
      "reaction_energy": -0.82,
      "barrier": 1.23,
      "error": 0.02,
      "type": "loss of carbon monoxide"
    },
    {
      "product": "FC1(F)C=P1.[C-]#[O+]",
      "reaction_energy": 0.04,
      "barrier": 1.71,
      "error": 0.02,
      "type": "loss of carbon monoxide"
    },
    {
      "product": "Fc1cpc(F)o1",
      "reaction_energy": -1.04,
      "barrier": 2.16,
      "error": 0.02,
      "type": "[1,3] shift of a group"
    },
    {
      "product": "C#CP(F)C(=O)F",
      "reaction_energy": -1.24,
      "barrier": 2.87,
      "error": 0.09
    },
    {
      "product": "O=C(F)C1(F)C=P1",
      "reaction_energy": -0.61,
      "barrier": 3.04,
      "error": 0.09,
      "type": "[1,3] shift of a group"
    }
  ]
}